[R]C1=CC(=O)OC1=O with formonitrile oxide ([3+2] cycloaddition): calculated barriers against R (gas phase, electronic energies; relative to separate molecules; lowest routes found; ±0.9 kcal/mol)

R = oxiranyl: C#[N+][O-].O=C1C=C(C2CO2)C(=O)O1 → O=C1C=C([C@H]2CO2)[C@]2(OC=NO2)O1

barrier, reaction energy (kcal/mol)
- chloromethyl  17.8  -27.9
- oxiranyl  18.2  -27.9
- allyl  18.6  -28.1
- isopropenyl  18.9  -27.8
- carboxymethyl  18.9  -27.8
- cyanomethyl  19.1  -28.1
- propargyl  19.9  -27.9